Computed reactant, transition state and product (gas phase, no zero-point energy; ±0.5 kcal/mol)

C[BH2-]/[O+]=C(/F)CN → CBOC(F)CN ([1,3] hydrogen shift)

Start (Å)
C 0.737 0.791 1.590
C -0.112 1.333 0.477
O -0.366 0.830 -0.586
F -0.709 2.477 0.766
N -0.042 -0.076 2.460
H 1.137 1.623 2.161
H 1.548 0.223 1.144
H -0.392 -0.870 1.939
H -0.821 0.413 2.878
C -0.387 -1.036 -2.432
B 0.309 -0.722 -1.048
H -1.472 -1.111 -2.359
H -0.148 -0.307 -3.206
H -0.027 -2.005 -2.787
H -0.030 -1.395 -0.104
H 1.483 -0.455 -1.064

Saddle point (Å), 10.7 kcal/mol above the start
C 0.860 0.680 1.536
C 0.036 0.875 0.289
O 0.475 1.164 -0.822
F -1.254 1.088 0.540
N 0.269 -0.094 2.596
H 1.076 1.691 1.893
H 1.802 0.243 1.216
H 0.080 -1.037 2.282
H -0.606 0.309 2.899
C -0.730 -0.676 -2.315
B 0.327 -0.561 -1.154
H -1.693 -0.233 -2.058
H -0.373 -0.203 -3.229
H -0.907 -1.731 -2.538
H -0.123 -0.919 -0.054
H 1.468 -0.886 -1.252

Product (Å), -37.8 kcal/mol from the start
C 0.744 0.446 1.724
C 0.061 0.204 0.399
O 0.992 0.343 -0.624
F -0.929 1.151 0.227
N -0.130 0.390 2.879
H 1.214 1.427 1.671
H 1.539 -0.291 1.832
H -0.530 -0.532 2.991
H -0.897 1.040 2.769
C -0.588 -0.780 -2.350
B 0.731 -0.075 -1.895
H -1.445 -0.658 -1.693
H -0.866 -0.441 -3.348
H -0.385 -1.852 -2.450
H -0.435 -0.769 0.354
H 1.632 0.105 -2.654

Changing bonds at start, saddle and product (Å; atoms numbered as listed): B11–H15 1.21, 1.24, 2.63; C2–H15 2.79, 1.83, 1.09


CC1=C(CN)C(C)C1 → C=C(C)/C(=C/C)CN (ring opening)

Start (Å)
C 2.631 -0.083 0.139
C 1.215 0.250 -0.164
C 0.026 -0.307 0.124
C -0.417 -1.519 0.868
N -1.168 -2.495 0.068
C -0.776 0.764 -0.600
C -1.712 1.599 0.252
C 0.609 1.408 -0.930
H 2.712 -1.018 0.691
H 3.095 0.705 0.735
H 3.214 -0.176 -0.779
H 0.450 -2.024 1.296
H -1.053 -1.229 1.707
H -2.014 -2.067 -0.284
H -0.623 -2.752 -0.745
H -1.292 0.404 -1.493
H -2.106 2.445 -0.311
H -1.184 1.986 1.126
H -2.558 1.009 0.607
H 0.753 2.393 -0.481
H 0.858 1.461 -1.991

Saddle point (Å), 36.1 kcal/mol above the start
C 2.583 -0.410 -0.381
C 1.286 0.335 -0.327
C 0.058 -0.079 0.134
C -0.274 -1.092 1.189
N -1.029 -2.267 0.738
C -0.893 0.736 -0.558
C -2.159 1.247 0.069
C 1.059 1.636 -0.865
H 2.467 -1.435 -0.032
H 3.355 0.071 0.218
H 2.949 -0.444 -1.409
H 0.647 -1.444 1.654
H -0.854 -0.616 1.983
H -1.907 -1.968 0.330
H -0.521 -2.719 -0.011
H -0.897 0.671 -1.636
H -2.579 2.067 -0.511
H -1.994 1.593 1.089
H -2.920 0.461 0.107
H 0.675 2.406 -0.214
H 1.606 2.004 -1.732

Product (Å), -3.7 kcal/mol from the start
C 2.069 -0.796 -0.807
C 1.183 0.418 -0.757
C -0.053 0.326 0.057
C 0.072 -0.283 1.439
N -0.236 -1.714 1.531
C -1.230 0.728 -0.447
C -2.555 0.700 0.246
C 1.501 1.538 -1.416
H 1.543 -1.640 -1.256
H 2.379 -1.102 0.194
H 2.966 -0.598 -1.389
H 1.084 -0.137 1.814
H -0.585 0.242 2.131
H -1.163 -1.879 1.161
H 0.395 -2.239 0.938
H -1.238 1.091 -1.470
H -3.019 1.687 0.231
H -2.484 0.377 1.281
H -3.241 0.025 -0.270
H 0.880 2.419 -1.351
H 2.393 1.591 -2.025

Changing bonds at start, saddle and product (Å; atoms numbered as listed): C6–C8 1.56, 2.17, 3.01


COC1NCON1 → C1=NOCN1.CO (loss of methanol)

Start (Å)
C -1.022 -2.117 -0.038
O -1.086 -0.720 -0.298
C 0.152 -0.109 -0.250
N 0.052 1.204 -0.860
C 1.039 1.993 -0.156
O 1.491 1.199 0.976
N 0.572 0.126 1.134
H -2.045 -2.475 -0.025
H -0.469 -2.627 -0.829
H -0.548 -2.317 0.922
H 0.928 -0.702 -0.741
H -0.882 1.539 -0.654
H 0.614 2.939 0.181
H 1.928 2.173 -0.757
H -0.248 0.522 1.600

Saddle point (Å), 46.0 kcal/mol above the start
C -1.605 -1.557 0.902
O -0.849 -0.393 0.745
C 0.731 -0.258 -0.614
N 0.694 0.843 -1.364
C 1.019 1.942 -0.454
O 1.863 1.304 0.472
N 1.451 -0.086 0.523
H -2.622 -1.433 0.516
H -1.157 -2.416 0.375
H -1.685 -1.839 1.956
H 0.465 -1.232 -0.989
H -0.001 0.939 -2.082
H 0.107 2.329 0.012
H 1.587 2.727 -0.945
H 0.477 -0.242 1.150

Product (Å), -2.9 kcal/mol from the start
C -1.860 -0.963 1.316
O -1.243 0.186 0.757
C 1.335 -0.590 -1.160
N 0.700 0.588 -1.584
C 1.139 1.530 -0.571
O 1.575 0.726 0.539
N 1.888 -0.554 -0.010
H -2.875 -1.002 0.931
H -1.338 -1.878 1.027
H -1.901 -0.909 2.405
H 1.363 -1.484 -1.760
H -0.308 0.467 -1.589
H 0.341 2.186 -0.241
H 1.997 2.095 -0.940
H -0.338 0.233 1.084

Bond lengths, start to saddle to product (Å; atoms in order): O2–C3 1.38, 2.09, 3.31; N7–H15 1.02, 1.17, 2.60; O2–H15 2.42, 1.40, 0.96